Easiest reactions found, calculated (gas phase, no zero-point energy; products apart; ±0.6 kcal/mol)

reaction, reaction energy, barrier (kcal/mol)
O=C1C[C@@]2(O1)O[C@@H]2F >> C=C1OC1F.O=C=O  -4.8  43.6
O=C1C[C@@]2(O1)O[C@@H]2F >> O=C1CC(=O)C(F)O1  -35.4  45.7
O=C1C[C@@]2(O1)O[C@@H]2F >> O=CC1(F)CC(=O)O1  -19.5  48.2
O=C1C[C@@]2(O1)O[C@@H]2F >> C=C=O.O=C1OC1F  +25.8  51.0
O=C1C[C@@]2(O1)O[C@@H]2F >> O=C1CC(C(=O)F)O1  -31.8  53.0
O=C1C[C@@]2(O1)O[C@@H]2F >> O=C1CC(F)C(=O)O1  -43.8  59.1